[R]C(C=C)OC(C)=N: calculated barriers against R (gas phase, electronic energies; products apart; closed-shell steps only; lowest routes found; from a machine-learned potential, ±0.7 kcal/mol)

R = methoxymethyl: C=CC(COC)OC(C)=N → C=C=N.C=CC(O)COC

| R | barrier (kcal/mol) | reaction energy (kcal/mol) |
|---|---|---|
| ethynyl | 74 | 37 |
| trifluoromethyl | 74 | 37 |
| 4-pyridyl | 76 | 38 |
| 4-chlorophenyl | 77 | 38 |
| methoxymethyl | 81 | 36 |
| allyl | 82 | 37 |
| amino | 82 | 40 |
| isopropenyl | 82 | 38 |
| methyl | 82 | 38 |
| ethyl | 82 | 38 |
| dimethylamino | 82 | 38 |
| fluoromethyl | 82 | 38 |
| H | 83 | 39 |
| methoxy | 83 | 35 |
| methoxycarbonyl | 83 | 36 |